Calculated relative energies of isomers, kcal/mol (electronic energies, gas phase; best shapes found; machine-learned potential, ±0.6 kcal/mol)

CBC(C)/C(CC)=N\C < CBC(C)/C(=C\C)NC < C/[BH-]=C(C)/C(=C\C)[NH2+]C < CBC(C)/C(=[C-]\C)[NH2+]C
0.0, 4.6, 31.2, 69.4

BOC(COC(F)(F)F)OC < BOC(F)(COC(F)F)OC < [BH3-]O/C(COC(F)(F)F)=[O+]\C
0.0, 1.0, 25.3